Calculated reactions, lowest barriers found (gas phase, electronic energies; products apart; from a machine-learned potential, ±0.7 kcal/mol)

Reactions of C/C=C1/SCC(O)=NCC1=S

| product | barrier (kcal/mol) | reaction energy (kcal/mol) | kind |
|---|---|---|---|
| C=CC1=C(S)CN=C(O)CS1 | 30.3 | 1.2 | [1,5] hydrogen shift |
| C/C=C1/SCC(=O)NCC1=S | 35.4 | -9.3 | [1,3] hydrogen shift |
| C=C(O)N1CC(=S)C(=S)C1C | 39.2 | 11.5 | [3,3] sigmatropic shift |
| C=N[C@]1(O)CSC(=C=S)[C@@H]1C | 46.6 | 13.0 | [3,3] sigmatropic shift |
| C=C[C@]12SC[C@@]1(O)NCC2=S | 54.5 | 9.0 |  |
| C/C=C(/SC)C(=S)CN=C=O | 82.5 | 0.4 |  |
| C/C=C1/SC=C=NCC1=S.O | 83.2 | 47.0 | loss of water |
| C[C@H]1C2=C3CN(S3)[C@]1(O)CS2 | 89.1 | 76.1 |  |

Reactions of C[C@]12C=C(Br)N(N)[C@H]1OC2

| product | barrier (kcal/mol) | reaction energy (kcal/mol) | kind |
|---|---|---|---|
| C=O.Cc1cc(Br)n(N)c1 | 39.9 | -4.8 | retro-[2+2] cycloaddition |
| C=C(C)/C=C(/Br)N(N)C=O | 60.6 | -14.8 |  |
| C[C@@]12CO[C@@H]1[N+]([NH-])=C(Br)C2 | 75.1 | 10.5 | [1,4] hydrogen shift |

Reactions of NC1=NCC(N)(S)C1

| product | barrier (kcal/mol) | reaction energy (kcal/mol) | kind |
|---|---|---|---|
| NC1=NCC([NH3+])([S-])C1 | 31.1 | 19.3 | [1,3] hydrogen shift |
| N=C1CN=C(N)C1.S | 42.7 | 14.7 | loss of hydrogen sulfide |
| N=C1CC(N)(S)CN1 | 53.4 | 1.8 | [1,3] hydrogen shift |
| C=C(N)NCC(=N)S | 67.6 | 19.6 |  |
| C/C(N)=N\CC(N)=S | 69.6 | -4.1 |  |
| C/N=C(/N)CC(N)=S | 69.9 | 1.1 |  |
| C=NC(N)CC(N)=S | 76.8 | 11.0 |  |
| NC1=CC(N)(S)CN1 | 88.9 | 11.3 |  |